Calculated reactions, lowest barriers found (gas phase, no zero-point energy; reactants and products apart; machine-learned potential)

reaction, barrier, reaction energy (kJ/mol)
C[C@@H]1CC[C@@H](C)[C@@H](O)N1>>C[C@@H](N)CC[C@@H](C)C=O  183 ± 3  53 ± 3
C[C@@H]1CC[C@@H](C)[C@@H](O)N1>>C[C@@H]1CC[C@@H](C)C=N1.O  224 ± 3  52 ± 3
C[C@@H]1CC[C@@H](C)[C@@H](O)N1>>C/C=C/C[C@@H](C)[C@H](N)O  354 ± 3  68 ± 3
C[C@@H]1CC[C@@H](C)[C@@H](O)N1>>C=CCC[C@@H](C)[C@H](N)O  359 ± 3  79 ± 3
C[C@@H]1CC[C@@H](C)[C@@H](O)N1>>C.C[C@@H]1CCC=N[C@@H]1O  376 ± 9  72 ± 3
C[C@@H]1CC[C@@H](C)[C@@H](O)N1>>C.C[C@@H]1CC=CN[C@@H]1O  453 ± 3  70 ± 3
C[C@@H]1CC[C@@H](C)[C@@H](O)N1>>CCCCC(C)/N=C\O  456 ± 3  53 ± 3
C=C(P)[C@@]1(O)[C@@H](OC)[C@]1([SiH3])S>>C=C(P)C(=O)[C@@H](OC)[C@H]([SiH3])S  206 ± 3  -74 ± 3
C=C(P)[C@@]1(O)[C@@H](OC)[C@]1([SiH3])S>>C=C(P)C(O)(COC)C([SiH3])=S  222 ± 9  -28 ± 3
N=C=C1OC1=O.SCC1(Br)[BH2-][NH2+]1>>N=C=[C-][SH+]CC1(Br)[BH2-][NH2+]1.O=C=O  104 ± 4  -118 ± 4
CC(Br)C(F)=S.S=C1NO1>>C[C@@H](Br)[C@@]1(F)SNC(=O)S1  4 ± 3  -349 ± 3
CC(Br)C(F)=S.S=C1NO1>>C[C@@H](Br)[C@]1(F)NS1.O=C=S  29 ± 3  -286 ± 3
CC(Br)C(F)=S.S=C1NO1>>C/C(Br)=C(/F)SC1(S)NO1  123 ± 3  -22 ± 3
C=C[C@@H]1C[C@H]1O.O=CS>>C[C@@H](OC=S)[C@@H]1C[C@H]1O  104 ± 3  -72 ± 3
C=C[C@@H]1C[C@H]1O.O=CS>>O[C@@H]1C[C@H]1CCOC=S  144 ± 3  -63 ± 3
C=C[C@@H]1C[C@H]1O.O=CS>>C=C[C@@H]1C[C@H]1O[C@H](O)S  164 ± 3  -26 ± 3
C=C[C@@H]1C[C@H]1O.O=CS>>C[C@@H](SC=O)[C@@H]1C[C@H]1O  176 ± 3  -109 ± 3
C=C[C@@H]1C[C@H]1O.O=CS>>O=C[C@H](CS)[C@@H]1C[C@H]1O  203 ± 3  -80 ± 3
C=C[C@@H]1C[C@H]1O.O=CS>>OC1C/C1=C/COCS  223 ± 3  42 ± 3
NC1=C(O)C1.S=C1CCCO1>>N[C@@]1([C@]2(S)CCCO2)CC1=O  90 ± 3  -137 ± 3
NC1=C(O)C1.S=C1CCCO1>>N[C@@H]1C[C@@]1(O)SC1=CCCO1  98 ± 3  -138 ± 3
N[C@@]12CCC(=O)[C@@H]1O2>>N=C1CCC(=O)C1O  135 ± 3  -47 ± 2
N[C@@]12CCC(=O)[C@@H]1O2>>[NH2+]=C1CCC([O-])=CO1  160 ± 2  104 ± 2
N[C@@]12CCC(=O)[C@@H]1O2>>NC1=CCC(=O)C1O  198 ± 2  -48 ± 2
N[C@@]12CCC(=O)[C@@H]1O2>>N=C1CCC(O)=CO1  302 ± 2  -12 ± 2
N[C@@]12CCC(=O)[C@@H]1O2>>N[C@@]12CC=C(O)[C@@H]1O2  315 ± 2  56 ± 2
C=C[C@@H](Br)C=C=N[C@]1(C)CO1>>C=CC(Br)/C=C\N=C(\C)C=O  200 ± 3  -107 ± 3